Loss of hydrogen bromide: 12 computed examples (gas phase, no zero-point energy; products apart; closed-shell steps only; ±0.6 kcal/mol)

reaction energy, barrier in kcal/mol
CC/C(NOC)=C(\O)Br → Br.CCC(=C=O)NOC: 16.5, 46.7
NCC1=NCO[C@@H](CBr)[C@H]1N → Br.C=C1OCN=C(CN)C1N: 20.1, 62.4
C=C1CC(O)(Br)CS1 → Br.C=C1CC(=O)CS1: 9.9, 30.9
CC1(CCBr)CN1 → Br.C=CC1(C)CN1: 21.4, 58.9
CO/C=C(\Br)C[SiH3] → Br.COC=C=C[SiH3]: 30.9, 68.2
C[C@@]1(Br)CC[C@H](SN=O)CO1 → Br.C=C1CCC(SN=O)CO1: 26.2, 36.0
CCP(Br)C(=O)C1CC1 → Br.C/C=P/C(=O)C1CC1: 39.7, 62.2
CC1(C)NC1(Br)OS → Br.CC1(C)N=C1OS: 24.6, 33.2
C/N=C(\C=S)C(S)Br → Br.CN=C(C=S)C=S: 17.3, 41.9
C/C(F)=C1\NC1Br → Br.C/C(F)=C1C=N/1: 26.6, 47.8
OC=C=C(Br)C=C=C1CN1 → Br.O=CC#CC=C=C1CN1: 12.7, 25.6
N=C(CN)CCCBr → Br.C=CCC(=N)CN: 21.3, 60.6